Calculated reactions, lowest barriers found (gas phase, electronic energies; products apart; closed-shell steps only)

CC[C@@]1(C)OC([SiH3])=C(C)[C@@H]1O
  C=C(CC)C(O)/C(C)=C(\O)[SiH3]   reaction energy 16.9 ± 0.8 kcal/mol, activation energy 67.4 ± 0.8 kcal/mol
  CCC(C)/C(O)=C(/C)C(=O)[SiH3]   reaction energy 7.2 ± 0.8 kcal/mol, activation energy 67.7 ± 0.8 kcal/mol
  C=C(CC)[C@@H](O)[C@H](C)C(=O)[SiH3]   reaction energy 14.4 ± 0.8 kcal/mol, activation energy 73.0 ± 0.8 kcal/mol
  C/C=C(\C)[C@@H](O)[C@@H](C)C(=O)[SiH3]   reaction energy 12.6 ± 0.8 kcal/mol, activation energy 73.9 ± 0.8 kcal/mol
  CC[C@@]1(C)O[C@@H]([SiH3])[C@]2(C)O[C@@H]21   reaction energy 17.2 ± 0.8 kcal/mol, activation energy 74.1 ± 0.8 kcal/mol
CCC(SC)/C(C)=C\F
  C=S.CC/C=C(\C)CF   reaction energy 28.2 ± 0.7 kcal/mol, activation energy 48.3 ± 0.6 kcal/mol
  C=C.CS/C=C(/C)CF   reaction energy 27.4 ± 0.6 kcal/mol, activation energy 67.3 ± 0.6 kcal/mol
  CC[C@@H]1SC[C@H](F)[C@@H]1C   reaction energy -19.1 ± 0.6 kcal/mol, activation energy 91.8 ± 0.6 kcal/mol
  CSC(C)C/C(C)=C\F   reaction energy 0.9 ± 0.6 kcal/mol, activation energy 93.4 ± 0.6 kcal/mol
O=[N+]([O-])CC#Cc1ccc(Cl)cc1
  C=C=C(ON=O)c1ccc(Cl)cc1   reaction energy 1.3 ± 0.9 kcal/mol, activation energy 42.6 ± 0.9 kcal/mol
  [O-]/[N+](O)=C\C#Cc1ccc(Cl)cc1   reaction energy 6.8 ± 0.9 kcal/mol, activation energy 59.9 ± 0.9 kcal/mol
  O=NOCC#Cc1ccc(Cl)cc1   reaction energy 1.2 ± 0.9 kcal/mol, activation energy 62.8 ± 0.9 kcal/mol
C=CCC(Cl)CCSN
  C=C/C=C/CCSN.Cl   reaction energy 15.7 ± 0.6 kcal/mol, activation energy 57.6 ± 0.6 kcal/mol
  C=CCC(Cl)CC=S.N   reaction energy 10.9 ± 0.6 kcal/mol, activation energy 58.8 ± 0.6 kcal/mol
  C=CC/C=C/CSN.Cl   reaction energy 19.6 ± 0.6 kcal/mol, activation energy 59.1 ± 0.6 kcal/mol
  C=CC.NSC/C=C\Cl   reaction energy 25.7 ± 0.6 kcal/mol, activation energy 64.7 ± 0.6 kcal/mol
  NSC[C@@H]1CCC[C@H]1Cl   reaction energy -16.3 ± 0.6 kcal/mol, activation energy 107.4 ± 0.7 kcal/mol
CO[C@@H]1OCN[C@H](Cl)[C@H]1C
  CO[C@@H]1OCN=C[C@H]1C.Cl   reaction energy 13.4 ± 0.7 kcal/mol, activation energy 21.9 ± 0.7 kcal/mol
  COC1OCNC=C1C.Cl   reaction energy 16.3 ± 0.7 kcal/mol, activation energy 34.5 ± 0.7 kcal/mol
  CO/C=C(\C)C(Cl)NCO   reaction energy 13.7 ± 0.7 kcal/mol, activation energy 70.8 ± 0.7 kcal/mol
  CO[C@@H]1OC[NH2+][C@H](Cl)[C-]1C   reaction energy 72.7 ± 0.7 kcal/mol, activation energy 78.7 ± 0.7 kcal/mol
  CCC(OC)OC/N=C\Cl   reaction energy 16.2 ± 0.7 kcal/mol, activation energy 115.9 ± 0.7 kcal/mol
C/C(NCP)=C(/C)SC#CO
  C=C(NCP)/C(C)=[S+]\[C-]=C\O   reaction energy 18.1 ± 0.8 kcal/mol, activation energy 35.5 ± 0.8 kcal/mol
  C/C(=[NH+]\CP)C(C)SC#C[O-]   reaction energy -7.1 ± 0.9 kcal/mol, activation energy 42.8 ± 0.8 kcal/mol
  C/C(N)=C(/C)SC#CO.C=P   reaction energy 15.4 ± 0.8 kcal/mol, activation energy 46.6 ± 0.8 kcal/mol
C=CC(C)(C)CC(C)CC
  CC1CCCCC(C)(C)C1   reaction energy -16.6 ± 0.4 kcal/mol, activation energy 99.9 ± 0.4 kcal/mol
  CCC1CCCC(C)(C)C1   reaction energy -23.7 ± 0.4 kcal/mol, activation energy 101.3 ± 0.5 kcal/mol
CC(=O)NC#CCCCl
  Cc1[nH+][c-]c(CCCl)o1   reaction energy 15.6 ± 0.6 kcal/mol, activation energy 22.7 ± 0.6 kcal/mol
  C=CC#CNC(C)=O.Cl   reaction energy 16.8 ± 0.6 kcal/mol, activation energy 61.3 ± 0.6 kcal/mol
  C=C=O.N=C=CCCCl   reaction energy 25.5 ± 0.6 kcal/mol, activation energy 69.8 ± 0.6 kcal/mol
  CC(=O)N=C=CCCCl   reaction energy -4.8 ± 0.6 kcal/mol, activation energy 74.8 ± 0.6 kcal/mol
  C=C=O.NC#CCCCl   reaction energy 36.2 ± 0.6 kcal/mol, activation energy 77.1 ± 0.6 kcal/mol
  C.O=C=NC#CCCCl   reaction energy 15.3 ± 0.6 kcal/mol, activation energy 83.3 ± 0.6 kcal/mol